Calculated reactions and barriers (gas phase, no zero-point energy; machine-learned potential)

reactant: C1O[C@@H:3]2[C@H:2]1C(=[S:1])N([O:6][Cl:7])[O:5][O:4]2
product: C(O[CH:3]=[O:4])/[CH:2]=C(\[N+](=[O:5])[O-:6])[S:1][Cl:7]
bonds: broken C2–C3, O4–O5, O6–Cl7; formed S1–Cl7
barrier: 51 ± 9 kJ/mol
reaction energy: -441 ± 3 kJ/mol

reactant: S=C1[C@H]2C[O:1][C@H:2]2[O:3][O:4]N1OCl
product: S=C(C(C[O-:1])[CH:2]=[O:3])[N+](OCl)=[O:4]
bonds: broken O1–C2, O3–O4
barrier: 109 ± 9 kJ/mol
reaction energy: +5 ± 9 kJ/mol

reactant: S=C1[C@H]2C[O:1][C@H:2]2[O:3][O:4]N1OCl
product: S=C1C([CH:2]=[O:3])C[O:1][O:4]N1OCl
bonds: broken O1–C2, O3–O4; formed O1–O4
barrier: 109 ± 9 kJ/mol
reaction energy: -29 ± 3 kJ/mol